Addition, calculated (gas phase, electronic energies; relative to separate molecules; closed-shell steps only; from a machine-learned potential)

(barrier; kcal/mol)
BO.COC(=O)OCCC(=O)O → COC(=O)OCCC(O)OBO: 17.5 ± 0.8
C=C(CN)OC.NN(O)/C=C/O → CO[C@@](C)(CN)[C@H](C=O)N(N)O: 22.7 ± 0.8
C=CO.COC(=O)OCS(C)=O → COC(O)(CC=O)OCS(C)=O: 30.3 ± 0.8
C=CO.COC(=O)OCB(O)O → COC(O)(CC=O)OCB(O)O: 31.1 ± 0.8
C=C1OC1(O)F.NOC1NC1=O → C[C@@]1(OC2=N[C@H]2ON)O[C@]1(O)F: 34.8 ± 0.8
C1=NCCO1.O=NC1(F)CS1 → ON([C@@H]1N=CCO1)[C@]1(F)CS1: 35.1 ± 0.8
C=CO.COC(=O)OCCN → C=COC(O)(OC)OCCN: 38.9 ± 0.8
COCCOC(=O)OC.NO → COCCOC(O)(OC)ON: 41.5 ± 0.8
CO.COCCOC(=O)OC → COCCOC(O)(OC)OC: 41.6 ± 0.5
COC(=O)OCN(C)C.NN → COC(O)(NN)OCN(C)C: 46.5 ± 0.8
COC(=O)OCc1cccs1.P → COC(O)(P)OCc1cccs1: 59.7 ± 0.8
C=P.COC(=O)OCC(C)C → COC(=O)OCC(C)(C)PC: 70.5 ± 0.8
COC(=O)OCC1CCC1.P → COC(OP)OCC1CCC1: 70.7 ± 0.8
CCO.COC(=O)OCC(F)(F)F → COC(O)(CCO)OCC(F)(F)F: 82.0 ± 0.9
C#N.COC(=O)OCS(C)=O → C=NO[S+]([CH2-])COC(=O)OC: 95.4 ± 0.8